Computed activation energies (gas phase, no zero-point energy; relative to the pair in contact; closed-shell steps only; from a machine-learned potential)

Start: [Br-].c1ccncc1
- [Br-].[C]1CC=CC=N1: barrier 365 ± 2 kJ/mol  (hydrogen shift, carried by another molecule)
- N=C1C=CC=C1.[Br-]: barrier 501 ± 2 kJ/mol

* * *

Start: COC(=O)c1ccccn1.[Cl-]
- CCl.O=C([O-])c1ccccn1: barrier 264 ± 3 kJ/mol  (substitution at carbon)

* * *

Start: FC(F)c1ccccn1.[Cl-]
- F.F/C=C1\C=CC(Cl)=C[N-]1: barrier 304 ± 3 kJ/mol
- FC(F)/C=C1/C=CC=N1.[Cl-]: barrier 516 ± 9 kJ/mol
- C=C1C=NC(C(F)F)=C1.[Cl-]: barrier 587 ± 3 kJ/mol

* * *

Start: FC(F)(F)c1ccccn1.[Cl-]
- FC(F)=C1N=CC=CC1Cl.[F-]: barrier 315 ± 3 kJ/mol
- Clc1ccccn1.F[C-](F)F: barrier 315 ± 3 kJ/mol  (substitution at carbon)
- FC(F)(Cl)C1(F)C=CC=C[N-]1: barrier 342 ± 3 kJ/mol
- Cl.N#C/C=C\C=[C-]\C(F)(F)F: barrier 412 ± 3 kJ/mol

* * *

Start: CP(C)c1ccccn1.[Cl-]
- C/P=c1/cccc[n-]1.CCl: barrier 219 ± 3 kJ/mol  (substitution at carbon)
- CP(C)C1C=C[CH-]N=C1Cl: barrier 285 ± 3 kJ/mol
- CP(C)/[C-]=C/C=C\C#N.Cl: barrier 427 ± 3 kJ/mol
- CP(C)/C=C1/C=CC=N1.[Cl-]: barrier 471 ± 9 kJ/mol

* * *

Start: Brc1ccccn1.[Cl-]
- Clc1ccccn1.[Br-]: barrier 130 ± 2 kJ/mol  (substitution at carbon)
- Cl.N#C/C=C\C=[C-]\Br: barrier 400 ± 3 kJ/mol
- C#C/N=C\C=C\Cl.[Br-]: barrier 439 ± 2 kJ/mol